Isomers, calculated energies in kcal/mol (gas phase, electronic energies; best shapes found; from a machine-learned potential, ±1 kcal/mol)

CC1=NC/C(=C/c2ccc(F)cc2)O1 < CC1N=C/C(=C\c2ccc(F)cc2)O1 < CC(=O)NC=C=Cc1ccc(F)cc1 < C/C(O)=N\C=C=Cc1ccc(F)cc1
0.0, 6.1, 13.2, 25.5